Loss of acetaldehyde, calculated barrier and reaction energy (electronic energies, gas phase; products apart, ions in contact; closed-shell steps only; from a machine-learned potential)

(barrier, reaction energy; kcal/mol)
CC([NH3+])O → CC=O.[NH4+]: 27.7 ± 0.3, -3.6 ± 0.3
C#C[C@@](N)(F)O[C@H](C)O → C#CC(N)(O)F.CC=O: 48.2 ± 0.6, 12.8 ± 0.6
C=N[C@@](CF)(C(=O)Br)[C@H](C)O → C/N=C(/CF)C(=O)Br.CC=O: 48.9 ± 0.8, 16.9 ± 0.8
CC(O)N(C)C(O)=S → CC=O.CNC(O)=S: 57.3 ± 0.6, 12.9 ± 0.6
C[C@H](BO)C[C@@H](C)O → CC(C)BO.CC=O: 90.4 ± 0.6, 15.8 ± 0.6
CC1OCBNO1 → CB1NO1.CC=O: 92.3 ± 0.5, 7.5 ± 0.5